Isomers by computed energy, eV (gas phase, electronic energies; best shapes found)

| isomer | energy |
|---|---|
| N=CC(Cl)=C=C=O | 0.00 |
| O=C1[C]NC=C1Cl | 0.70 ± 0.02 |
| O=C=C1NC=C1Cl | 0.79 ± 0.02 |
| OC1=C=C(Cl)C=N1 | 1.60 ± 0.09 |
| O=C1NC2C(Cl)=C12 | 2.14 ± 0.02 |
| O=C=C1[C@H]2N[C@@]12Cl | 2.20 ± 0.02 |

| isomer | energy |
|---|---|
| C[C@H]1NC(=O)[C@H]1C=O | 0.00 |
| CC(N)C(=C=O)C=O | 0.27 ± 0.02 |
| CC1NC(=O)/C1=C/O | 0.30 ± 0.02 |
| CC1NC(O)=C1C=O | 0.74 ± 0.02 |
| CC(N)C1=COC1=O | 0.99 ± 0.02 |

| isomer | energy |
|---|---|
| CC1=NCCC([SiH2]F)C1 | 0.00 |
| FC[C@H]1C[C@H]2CCN1[SiH2]2 | 2.05 ± 0.03 |
| FCC1=NCCC([SiH3])C1 | 2.37 ± 0.03 |
| F/C=C1\CC([SiH3])CCN1 | 2.64 ± 0.03 |
| C=N/C(=C\C(C)[SiH3])CF | 3.31 ± 0.03 |
| C=NC(CF)CC(=C)[SiH3] | 3.38 ± 0.03 |
| C=C(CF)NCCC=[SiH2] | 4.13 ± 0.03 |

| isomer | energy |
|---|---|
| CCSCC1(C)CC(C)=NS1 | 0.00 |
| CCS/C=C(\C)C/C(C)=N\S | 0.89 ± 0.03 |
| C=C(CSCC)C/C(C)=N\S | 1.03 ± 0.03 |
| CCSCC(C)/C=C(/C)N=S | 1.63 ± 0.09 |
| CCSCC1(C)C=C(C)N=[SH]1 | 1.88 ± 0.03 |

| isomer | energy |
|---|---|
| C=CC1(C)CNC=C1C | 0.00 |
| C/C=C/C(C)=C(/C)C=N | 0.09 ± 0.03 |
| CC1=CN[C@H]2[C@H](C)[C@@]12C | 0.18 ± 0.03 |
| CC1=C(C)C(C)C=[NH+][CH-]1 | 0.51 ± 0.03 |
| C[C@@H]1[C@@H]2N[C@@H]3[C@@]1(C)[C@@]32C | 1.57 ± 0.03 |

| isomer | energy |
|---|---|
| O=C1N=[NH+]C(=C=C[O-])S1 | 0.00 |
| O=c1[nH]nc(C2=CO2)s1 | 0.06 ± 0.09 |
| [O-]c1n[nH+]c(C2=CO2)s1 | 0.60 ± 0.09 |

| isomer | energy |
|---|---|
| C=CCC(=O)OC | 0.00 |
| COC1C=CCO1 | 0.82 ± 0.01 |
| COC/C=C\C=O | 1.07 ± 0.01 |
| C=CC(C=O)OC | 1.17 ± 0.01 |

| isomer | energy |
|---|---|
| N#Cc1ccc(CC(O)C(=O)O)cc1 | 0.00 |
| N#CC1=CC=C2C[C@H](C(=O)O)O[C@H]2C1 | 1.11 ± 0.04 |
| N#CC1=CC[C@]2(C=C1)C[C@@H](C(=O)O)O2 | 1.87 ± 0.04 |

| isomer | energy |
|---|---|
| N/C(F)=C(\[S-])C#[O+] | 0.00 |
| N/C(F)=C1/SC1=O | 0.21 ± 0.02 |
| N/C(F)=C(/[O-])C#[S+] | 1.43 ± 0.09 |
| NC1(F)C(=O)C1=S | 1.62 ± 0.02 |

| isomer | energy |
|---|---|
| C[C@H]1CS[C@@](C)(CO)C1 | 0.00 |
| CC(=O)CSCC(C)C | 0.23 ± 0.03 |
| CC(C)CSC(C)C=O | 0.58 ± 0.03 |
| C=C(CO)SCC(C)C | 0.99 ± 0.03 |
| CC(=S)COCC(C)C | 1.13 ± 0.03 |
| CC(C)CSC1(C)CO1 | 1.40 ± 0.03 |
| CC(C)CSC1(C)[CH-][OH+]1 | 4.08 ± 0.03 |